Calculated barriers (gas phase, electronic energies; closed-shell steps only; from a machine-learned potential)

reaction, barrier (kcal/mol)
CC1OC=NS[SiH2]1 >> CC1[SiH2]OC=NS1  42.8 ± 2.1
CC1OC=NS[SiH2]1 >> C=C[SiH2]SNC=O  42.9 ± 0.5
CC1OC=NS[SiH2]1 >> C=NS[SiH2]C(C)=O  80.4 ± 0.5
COC(C)(Cl)/C(C)=C\SC >> C=O.CSC/C(C)=C(\C)Cl  56.4 ± 0.7
CC(C)(C)C(O)COP(=O)(O)O >> CC(C)(C)C1COP(O)(O)(O)O1  25.5 ± 0.8
CC(C)(C)C(O)COP(=O)(O)O >> C=C(O)C(C)(C)C.O=P(O)(O)O  52.5 ± 0.8
CC(C)(C)C(O)COP(=O)(O)O >> CC(C)(C)C1(O)COP1(O)(O)O  73.8 ± 0.8
CC(C)(C)C(O)COP(=O)(O)O >> CC(C)C.O=CCOP(=O)(O)O  96.3 ± 0.8
C[C@@H]1CCNO[C@@H]1C1=NNC1 >> CC(CCN)C(=O)C1=NNC1  65.8 ± 2.2
C[C@@H]1CCNO[C@@H]1C1=NNC1 >> C[C@@H]1CCN[C@]1(O)C1=NNC1  86.1 ± 2.1